Computed reactions, easiest found (gas phase, no zero-point energy; products apart; machine-learned potential, ±3 kJ/mol)

Start: C=C(N)OC#C/C=C/C
→ C/C=C/C=C=O.C=C=N: ΔE = -38 kJ/mol, Ea = 132 kJ/mol
→ C/C=C/C#COC(C)=N: ΔE = -57 kJ/mol, Ea = 249 kJ/mol


Start: NC#CC1(O)CC1=O
→ C=C(O)C(=O)C#CN: ΔE = -156 kJ/mol, Ea = 31 kJ/mol
→ N=C=C1[C@@]2(O)C[C@]12O: ΔE = 79 kJ/mol, Ea = 197 kJ/mol